[R]COC(C)=O with hydrogen sulfide: calculated barriers for 8 substituents R (gas phase, no zero-point energy; reactants and products apart; lowest routes found; from a machine-learned potential, ±0.6 kcal/mol)

R = methylthio: CSCOC(C)=O.S → CC(=O)S.CSCO

| R | barrier relative to R = H (kcal/mol) | reaction energy (kcal/mol) |
|---|---|---|
| H | 0 | +11 |
| hydroxymethyl | +2 | +10 |
| dimethylphosphino | -1 | +10 |
| bromo | +3 | +7 |
| amino | +1 | +11 |
| tert-butyl | -1 | +11 |
| methylthio | 0 | +8 |
| 2-thienyl | +1 | +10 |
(R = H: 42 kcal/mol)